Calculated relative energies of isomers, kcal/mol (electronic energies, gas phase; best shapes found; from a machine-learned potential, ±0.9 kcal/mol)

C/C=C(/C)C1=C([SiH2]C)CSC1 < C/C=C(\C)C1=C([SiH2]C)CSC1 < C[SiH2][C@]12CSCC1=C(C)[C@@H]2C
0.0, 0.4, 16.0

COC(CC(=O)[O-])(Cc1cccs1)OC < COC(=O)CC([O-])(Cc1cccs1)OC < COC(=O)CC(O)(Cc1[c-]ccs1)OC
0.0, 8.9, 36.2